Computed reactant, transition state and product (gas phase, no zero-point energy; ±2 kJ/mol)

C=C(C)C(N)(C#N)C[SiH3] → C=C(C)C1(N)C=N[SiH2]C1

Reactant (Å):
C -0.39 -0.06 0.25
N -1.54 -0.95 0.24
C -0.26 0.46 1.64
N -0.12 0.86 2.71
C 0.94 -0.75 -0.13
C -0.63 1.15 -0.66
C 0.47 2.16 -0.76
C -1.78 1.29 -1.33
Si 1.52 -2.17 0.97
H -1.61 -1.37 -0.68
H -1.40 -1.71 0.89
H 0.82 -1.12 -1.15
H 1.76 -0.02 -0.15
H 0.12 3.06 -1.25
H 0.84 2.43 0.23
H 1.32 1.78 -1.33
H -1.93 2.14 -1.97
H -2.59 0.59 -1.22
H 2.66 -2.83 0.28
H 0.45 -3.17 1.16
H 1.96 -1.67 2.28

Transition state (Å), 309 kJ/mol above it:
C -0.46 -0.35 -0.09
N -1.67 -1.09 -0.39
C -0.18 -0.52 1.44
N 0.31 0.06 2.38
C 0.85 -1.03 -0.62
C -0.58 1.11 -0.45
C 0.63 1.97 -0.23
C -1.72 1.61 -0.92
Si 1.61 -1.40 1.07
H -1.76 -1.21 -1.39
H -1.61 -2.02 0.01
H 0.61 -1.93 -1.18
H 1.45 -0.37 -1.24
H 0.39 3.01 -0.44
H 0.98 1.90 0.80
H 1.46 1.69 -0.88
H -1.79 2.66 -1.17
H -2.60 1.00 -1.03
H 2.07 -2.70 1.58
H -0.03 -1.91 1.40
H 2.64 -0.40 1.39

Product (Å), at -74 kJ/mol:
C -0.42 -0.51 -0.11
N -1.53 -1.28 -0.64
C -0.47 -0.65 1.42
N 0.56 -0.88 2.13
C 1.00 -1.00 -0.55
C -0.62 0.97 -0.40
C 0.52 1.89 -0.06
C -1.78 1.44 -0.87
Si 1.96 -1.03 1.07
H -1.57 -1.17 -1.65
H -1.39 -2.27 -0.45
H 0.90 -2.02 -0.91
H 1.41 -0.40 -1.35
H 0.22 2.93 -0.22
H 0.82 1.78 0.98
H 1.40 1.70 -0.68
H -1.90 2.50 -1.05
H -2.61 0.79 -1.08
H 2.69 -2.28 1.32
H -1.46 -0.52 1.87
H 2.88 0.11 1.27

Changing bonds at start, saddle and product (Å; atoms numbered as listed): Si9-H20 1.48, 1.75, 3.54; C3-H20 3.73, 1.40, 1.09; N4-Si9 3.86, 2.35, 1.76


CC(C)([SiH3])S → CC(C)[SiH2]S

Reactant (Å):
C 0.27 1.43 0.42
C -0.22 0.12 -0.19
C -1.54 -0.31 0.44
Si 1.07 -1.25 -0.04
S -0.58 0.33 -1.98
H 0.43 1.31 1.49
H -0.48 2.21 0.27
H 1.20 1.77 -0.04
H -2.29 0.48 0.32
H -1.40 -0.47 1.51
H -1.93 -1.22 0.00
H 1.44 -1.44 1.38
H 0.53 -2.51 -0.58
H 2.28 -0.85 -0.79
H 0.65 0.72 -2.36

Transition state (Å), 245 kJ/mol above it:
C 0.38 1.40 0.63
C -0.16 0.06 0.24
C -1.50 -0.28 0.79
Si 0.82 -1.15 -0.67
S -0.29 -0.11 -2.48
H 0.38 1.49 1.71
H -0.29 2.17 0.24
H 1.38 1.57 0.25
H -2.23 0.46 0.44
H -1.48 -0.20 1.88
H -1.84 -1.27 0.50
H 1.17 -1.37 0.91
H 0.27 -2.49 -0.93
H 2.20 -0.85 -1.10
H 0.60 0.89 -2.56

Product (Å), at -103 kJ/mol:
C 0.55 1.23 0.71
C 0.14 -0.24 0.59
C -1.35 -0.41 0.90
Si 0.58 -0.94 -1.09
S -0.45 0.04 -2.68
H 0.33 1.61 1.71
H 0.00 1.84 -0.00
H 1.62 1.37 0.53
H -1.96 0.14 0.18
H -1.58 -0.03 1.90
H -1.65 -1.46 0.87
H 0.72 -0.82 1.31
H 0.15 -2.35 -1.19
H 2.04 -0.84 -1.30
H 0.27 1.17 -2.59

Changing bonds at start, saddle and product (Å; atoms numbered as listed): C2-S5 1.83, 2.73, 3.34; Si4-H12 1.48, 1.63, 2.40; C2-H12 2.76, 2.07, 1.10; Si4-S5 2.99, 2.37, 2.14


O=C(F)C#C/N=C/F → O=C=C=C(F)/N=C/F ([1,3] shift of a group)

Reactant (Å):
O -0.06 2.33 2.04
C 0.26 1.19 2.07
F 0.69 0.62 3.20
C 0.25 0.26 0.98
C 0.21 -0.47 0.02
N 0.21 -1.36 -0.99
C -0.34 -1.01 -2.07
F -0.35 -1.85 -3.08
H -0.84 -0.07 -2.29

Transition state (Å), 226 kJ/mol above it:
O 0.12 2.17 2.58
C 0.04 1.50 1.65
F 0.65 -0.16 1.90
C -0.30 1.28 0.30
C 0.05 0.05 0.15
N 0.23 -1.10 -0.48
C -0.15 -1.23 -1.67
F 0.04 -2.37 -2.28
H -0.64 -0.49 -2.29

Product (Å), at 12 kJ/mol:
O -0.04 2.86 1.96
C 0.06 1.90 1.33
F 0.44 -1.00 1.71
C 0.14 0.94 0.44
C 0.33 -0.37 0.55
N 0.50 -1.27 -0.49
C -0.25 -1.12 -1.49
F -0.09 -1.89 -2.54
H -1.05 -0.40 -1.60

Changing bonds at start, saddle and product (Å; atoms numbered as listed): C2-F3 1.34, 1.79, 2.95; F3-C5 3.40, 1.87, 1.33